Lowest calculated barriers found (electronic energies, gas phase; closed-shell steps only)

**N#CC[C@H]1O[C@@H]1CO**
1. N#CCCC(=O)CO; Ea = 2.69 ± 0.09 eV; ΔE -1.13 ± 0.02 eV